Ring closure (ring of 4): 12 computed examples (gas phase, electronic energies; closed-shell steps only; from a machine-learned potential, ±0.6 kcal/mol)

(barrier, reaction energy; kcal/mol)
C=C1CPC1=C | C1CC2=C1CP2 | 60 | 28
C=CC(Br)=C=NC | C/N=C1\CC=C1Br | 30 | -3
C=C/C(=C/COC)CF | COCC1CC=C1CF | 44 | 6
C/C=C(Cl)\N=C1\COC1=O | C[C@@H]1C(Cl)=N[C@]12COC2=O | 34 | -3
C=C/N=C/CCC | CCCC1CC=N1 | 40 | 7
C=NC(=C)C(C)OCC | CCOC(C)C1=NCC1 | 39 | 1
C=C=C(C)C(=S)OCO | C=C1SC(OCO)=C1C | 30 | 5
CC1=CC=C=CC1O | C[C@@]12C=CC1=C[C@@H]2O | 50 | 28
CC1=C(C(N)=S)SOC1 | CC12COSC1=C(N)S2 | 44 | 21
C=N/N=C(\Cl)OC | COC1(Cl)CN=N1 | 53 | 15
C=C/C=N/S/C(O)=N\C | C/N=C(/O)SN1C=CC1 | 43 | 20
C=CC(=C=S)OC(C)=N | CC(=N)OC1=CCC1=S | 29 | -5